Easiest reactions found, calculated (gas phase, electronic energies; products apart, ions in contact)

reaction, reaction energy, barrier (kcal/mol)
C[C@@H]1C[C@H]2N[C@](N)(Cl)C2=N1 -> C[C@@H]1C[C@H]2NC(=[NH2+])C2=N1.[Cl-] | -1 ± 1 | 13 ± 1
C[C@@H]1C[C@H]2N[C@](N)(Cl)C2=N1 -> C[C@@H]1C[C@@H](N)C(C(=N)Cl)=N1 | -26 ± 1 | 48 ± 2
C[C@@H]1C[C@H]2N[C@](N)(Cl)C2=N1 -> C[C@@H]1C[C@H]2NC(=N)C2=N1.Cl | 12 ± 1 | 55 ± 1
C[C@@H]1C[C@H]2N[C@](N)(Cl)C2=N1 -> C[C@@H]1C[C@@H](NC(=N)Cl)C=N1 | -27 ± 1 | 60 ± 1
C[C@@H]1C[C@H]2N[C@](N)(Cl)C2=N1 -> CC1=N/C(=C(\N)Cl)C(N)C1 | -28 ± 1 | 63 ± 1